Calculated reactions, lowest barriers found (gas phase, electronic energies; products apart; ±0.7 kcal/mol)

{
  "reactant": "SCN1CC=C=C(Br)O1",
  "reactions_kcal_mol": [
    {
      "product": "C#CC(=O)Br.C=NCS",
      "barrier": 8.3,
      "reaction_energy": -34.9,
      "type": "retro-[4+2] cycloaddition"
    },
    {
      "product": "BrC12C=CCN(CS1)O2",
      "barrier": 34.8,
      "reaction_energy": -51.9
    }
  ]
}